Calculated reaction energies (gas phase, no zero-point energy; products apart; ±3 kJ/mol)

reaction, reaction energy (kJ/mol)
NC(=O)c1ccc(C=O)cc1>>N=C(O)c1ccc(C=O)cc1  +48
NC(=O)c1ccc(C=O)cc1>>N=C=O.O=Cc1ccccc1  +71